Calculated barriers for different R in [R]C1CC=CCC1 (gas phase, electronic energies; closed-shell steps only; lowest routes found; machine-learned potential)

R = fluoromethyl: FCC1CC=CCC1 → C=CCC/C=C/CF

barrier, reaction energy (eV)
R = ethynyl, 3.64 ± 0.01, 0.89 ± 0.01
R = trimethylsilyl, 3.67 ± 0.03, 0.85 ± 0.03
R = amino, 3.69 ± 0.02, 0.86 ± 0.02
R = methoxy, 3.80 ± 0.02, 0.90 ± 0.01
R = isopropyl, 3.83 ± 0.02, 0.92 ± 0.02
R = methyl, 3.90 ± 0.01, 0.97 ± 0.01
R = fluoromethyl, 3.91 ± 0.03, 1.02 ± 0.02
R = tert-butyl, 3.97 ± 0.09, 0.88 ± 0.02
R = bromo, 3.99 ± 0.02, 1.13 ± 0.02
R = 4-(trifluoromethyl)phenyl, 4.00 ± 0.10, 0.87 ± 0.05
R = trifluoromethoxy, 4.00 ± 0.03, 1.11 ± 0.03
R = 2-hydroxyethyl, 4.04 ± 0.09, 0.96 ± 0.02